Computed reactant, transition state and product (electronic energies, gas phase; ±0.02 eV)

CC[Si](C)(C)C(C)O → CC[Si](C)(O)C(C)C

24
reactant, positions in Å
C 1.475 1.846 -0.742
C 0.077 1.307 -1.064
Si -0.615 0.115 0.204
C -0.591 0.898 1.905
C -2.367 -0.351 -0.251
C 0.430 -1.467 0.280
C 0.694 -2.083 -1.082
O 1.727 -1.224 0.864
H 1.473 2.397 0.198
H 2.196 1.037 -0.642
H 1.829 2.524 -1.518
H 0.081 0.812 -2.039
H -0.631 2.139 -1.160
H -1.190 1.810 1.915
H -1.007 0.224 2.656
H 0.418 1.172 2.218
H -2.414 -0.782 -1.252
H -2.775 -1.086 0.446
H -3.023 0.521 -0.237
H -0.101 -2.211 0.890
H 1.231 -1.384 -1.724
H 1.304 -2.980 -0.977
H -0.241 -2.355 -1.571
H 1.598 -0.827 1.727

24
transition state, 2.68 eV above the reactant
C 1.702 1.990 -0.830
C 0.381 1.241 -1.009
Si -0.134 0.083 0.377
C -0.624 0.826 2.032
C -2.056 -0.160 -0.312
C -0.125 -1.722 0.127
C 0.206 -2.465 -1.105
O 1.551 -0.445 0.849
H 1.695 2.582 0.086
H 2.534 1.295 -0.755
H 1.889 2.671 -1.662
H 0.408 0.656 -1.937
H -0.439 1.951 -1.151
H -1.459 1.517 1.929
H -0.949 0.032 2.711
H 0.203 1.350 2.510
H -2.106 -0.458 -1.362
H -2.696 -0.830 0.267
H -2.475 0.846 -0.226
H -0.457 -2.360 0.949
H 0.607 -1.828 -1.887
H 0.902 -3.274 -0.882
H -0.712 -2.945 -1.461
H 1.729 -0.502 1.792

24
product, -1.57 eV relative to the reactant
C 1.850 2.125 -0.743
C 0.764 1.079 -1.016
Si 0.396 0.004 0.461
C -0.193 1.036 1.902
C -2.252 -0.697 -0.267
C -0.887 -1.307 0.064
C -0.428 -2.238 -1.060
O 1.845 -0.707 0.824
H 1.546 2.818 0.041
H 2.772 1.645 -0.416
H 2.075 2.713 -1.632
H 1.071 0.436 -1.844
H -0.161 1.569 -1.337
H -1.118 1.561 1.659
H -0.388 0.419 2.781
H 0.552 1.782 2.177
H -2.193 -0.071 -1.159
H -2.988 -1.478 -0.469
H -2.636 -0.083 0.547
H -1.000 -1.907 0.977
H -0.352 -1.695 -2.005
H 0.548 -2.677 -0.853
H -1.142 -3.049 -1.209
H 1.900 -1.226 1.624

Bond lengths, start to saddle to product (Å; atoms in order): Si3-C5 1.87, 2.06, 2.83; C6-O8 1.44, 2.23, 2.90; Si3-O8 2.78, 1.83, 1.66; C5-C6 3.06, 2.52, 1.53


C=CSC(C=C)C=O → O=C/C=C/CCC=S ([3,3] sigmatropic shift)

16
reactant, positions in Å
C 0.464 -2.015 0.584
C -0.179 -1.301 -0.337
C -0.885 -0.013 -0.036
S -0.452 1.303 -1.214
C 1.129 1.801 -0.666
C 1.843 1.351 0.367
C -2.384 -0.201 -0.179
O -3.151 -0.103 0.744
H 0.524 -1.684 1.612
H 0.947 -2.948 0.332
H -0.230 -1.643 -1.364
H -0.694 0.329 0.980
H 1.513 2.595 -1.294
H 1.508 0.552 1.009
H 2.807 1.790 0.576
H -2.737 -0.455 -1.195

16
transition state, 1.07 eV above the reactant
C 1.025 -1.093 0.588
C -0.149 -1.109 -0.154
C -1.291 -0.442 0.255
S -0.679 1.804 -0.294
C 0.943 1.514 -0.559
C 1.738 0.950 0.428
C -2.500 -0.476 -0.595
O -3.609 -0.213 -0.196
H 0.958 -0.982 1.660
H 1.896 -1.614 0.220
H -0.098 -1.409 -1.196
H -1.449 -0.205 1.298
H 1.315 1.530 -1.578
H 1.464 1.121 1.459
H 2.781 0.744 0.228
H -2.318 -0.766 -1.646

16
product, -0.38 eV relative to the reactant
C 1.037 -0.421 0.309
C -0.362 -0.636 -0.169
C -1.310 -1.275 0.525
S 0.480 2.938 -1.399
C 1.439 1.738 -0.903
C 1.389 1.072 0.434
C -2.662 -1.430 -0.025
O -3.569 -1.981 0.557
H 1.171 -0.902 1.277
H 1.735 -0.892 -0.388
H -0.622 -0.229 -1.142
H -1.125 -1.697 1.504
H 2.188 1.338 -1.587
H 0.668 1.580 1.072
H 2.377 1.153 0.893
H -2.811 -1.001 -1.033

Bond lengths, start to saddle to product (Å; atoms in order): C3-S4 1.82, 2.39, 4.96; C1-C6 3.64, 2.17, 1.54


C=CC(CF)S/C=C/C=O → O=CC(C=S)C/C=C/CF ([3,3] sigmatropic shift)

19
reactant, positions in Å
C -1.382 -1.773 -0.794
C -0.309 -1.707 -0.007
C -0.191 -0.754 1.135
S 1.152 0.456 0.849
C 0.532 1.264 -0.547
C 1.103 2.331 -1.130
C 0.103 -1.453 2.449
F 1.265 -2.196 2.345
C 0.484 2.897 -2.325
O 0.915 3.849 -2.938
H -2.241 -1.133 -0.632
H -1.433 -2.471 -1.617
H 0.547 -2.348 -0.178
H -1.120 -0.195 1.265
H -0.370 0.840 -0.978
H 2.009 2.791 -0.760
H 0.237 -0.732 3.256
H -0.711 -2.136 2.690
H -0.441 2.383 -2.653

19
transition state, 1.17 eV above the reactant
C -0.423 -0.517 -1.218
C 0.143 -1.206 -0.149
C -0.307 -1.017 1.151
S 0.605 1.079 1.584
C 0.002 1.757 0.187
C 0.468 1.358 -1.065
C 0.241 -1.815 2.295
F 1.537 -2.212 2.040
C -0.111 1.980 -2.275
O 0.354 1.865 -3.385
H -1.449 -0.184 -1.140
H -0.077 -0.714 -2.223
H 1.098 -1.694 -0.284
H -1.321 -0.667 1.304
H -0.927 2.320 0.225
H 1.476 0.980 -1.164
H 0.236 -1.242 3.219
H -0.360 -2.717 2.432
H -1.037 2.562 -2.105

19
product, 0.20 eV relative to the reactant
C -0.306 -0.066 -1.056
C 0.159 -1.033 -0.016
C -0.587 -1.442 1.007
S 1.228 2.145 1.503
C 0.213 1.985 0.260
C 0.507 1.257 -1.012
C -0.119 -2.390 2.059
F 1.163 -2.833 1.798
C 0.095 2.085 -2.208
O 0.757 2.187 -3.209
H -1.369 0.151 -0.930
H -0.171 -0.496 -2.052
H 1.176 -1.396 -0.103
H -1.605 -1.084 1.126
H -0.793 2.401 0.330
H 1.571 1.034 -1.088
H -0.109 -1.905 3.038
H -0.769 -3.265 2.113
H -0.892 2.579 -2.130

Bond lengths, start to saddle to product (Å; atoms in order): C3-S4 1.83, 2.33, 4.05; C1-C6 4.81, 2.08, 1.55